Computed barriers for different R in [R]CC(Br)CO (loss of formaldehyde) (gas phase, no zero-point energy; products apart; closed-shell steps only; lowest routes found; from a machine-learned potential, ±0.5 kcal/mol)

R = cyclopropyl: OCC(Br)CC1CC1 → BrCCC1CC1.C=O

| R | barrier (kcal/mol) | reaction energy (kcal/mol) |
|---|---|---|
| tert-butyl | 97 | 20 |
| cyclopropyl | 97 | 22 |
| H | 98 | 22 |
| cyano | 99 | 22 |
| fluoro | 99 | 22 |
| acetoxy | 100 | 22 |